Addition, calculated (gas phase, no zero-point energy; relative to separate molecules; closed-shell steps only; ±3 kJ/mol)

barrier, reaction energy in kJ/mol
- C=C(N)S.S=C1CC=NN1 → NC(=S)CC1CC(=S)NN1: 61, -113
- C=CONF.CC/C=C(/N)S → CC[C@H](C(N)=S)[C@H](C)ONF: 93, -188
- C=COCBr.FC12O[PH]1=C2Br → CC(OCBr)P12=C(Br)C1(F)O2: 128, -134
- C=NC1(S)CC1.ON/C=C\Br → C=NC1(SC(CBr)NO)CC1: 133, -95
- CC(=O)C(C)S.C[SiH2]C(=S)Cl → C[SiH2][C@H](Cl)SS[C@@H](C)C(C)=O: 183, -101
- CN1OC(=O)O1.NCON=C=O → CN1OC(O)(NCON=C=O)O1: 187, 28
- C1=COPO1.OCNCS → OCNCSC1COPO1: 192, -94
- C1N=NCS1.NBCN → NCB(N)N1CSCN1: 198, -171
- CCC(O)C#N.NC(O)CCl → CC[C@H](O)C(=N)N[C@@H](O)CCl: 220, -71
- CC#CC1[BH2-][OH+]1.CC1=C(F)OC1 → CC#C[C@H]1[BH2-][O+]1[C@@]1(C)CO[C@@H]1F: 225, -107